Isomers, calculated energies in kcal/mol (gas phase, electronic energies; best shapes found; machine-learned potential, ±0.7 kcal/mol)

[O-]c1cccc(-c2cccs2)c1 < Oc1[c-]c(-c2cccs2)ccc1 < Oc1cccc(-c2[c-]ccs2)c1 < Oc1[c-]ccc(-c2cccs2)c1 < Oc1cc[c-]c(-c2cccs2)c1 < Oc1c[c-]cc(-c2cccs2)c1
0.0, 33.1, 37.4, 37.5, 45.8, 48.3

---

C=CCP(O)C(C)(C)N < CC(C)(N)P1CCOC1 < C=CP(CO)C(C)(C)N
0.0, 12.6, 22.3

---

C=C/C(O)=N/N=C/C < CC[NH+]1C=CC([O-])=N1 < C=CC(=O)/N=N\CC < C=C/C(=N/N=C)OC
0.0, 16.9, 20.0, 26.6

---

CC(ONOC=O)N(C)N < CN(N)[C@@]1(C)ONO[C@@H]1O < CN(N)C(C)(C=O)ONO
0.0, 1.3, 12.0